Computed activation energies (electronic energies, gas phase; relative to separate molecules; closed-shell steps only)

Start: CCN(CO)C(CO)NC
  C=O.CC/N=C\CO.CN   barrier 1.65 ± 0.03 eV
  C=O.CCNC(CO)NC   barrier 1.76 ± 0.03 eV  (loss of formaldehyde)

Start: C/C(O)=C(\O)P.C=CC1C2=C1C2
  C[C@H](C1C2=C1C2)[C@@](C)(O)C(=O)P   barrier 1.01 ± 0.04 eV  (addition)

Start: CC(=N)C1(C)CCO1
  C=C(C)C(C)=N.C=O   barrier 2.33 ± 0.09 eV  (retro-[2+2] cycloaddition)
  C=C(CCO)C(C)=N   barrier 2.60 ± 0.02 eV
  C=C.CC(=N)C(C)=O   barrier 2.82 ± 0.02 eV  (retro-[2+2] cycloaddition)

Start: CC[C@H](C)[C@@H](C)N(C)C=O
  C/C=C(\C)CC.CNC=O   barrier 3.66 ± 0.03 eV
  CN[C@H](C)[C@@H](C)CCC=O   barrier 4.15 ± 0.03 eV

Start: C[N+]1=CO[B-](O)(O)C1
  C=NCB(O)O.[C-]#[O+].[H][H]   barrier 4.06 ± 0.03 eV
  C/N=C/B(O)O.C=O   barrier 4.07 ± 0.03 eV  (loss of formaldehyde)

Start: C/C=C\C(O)=C(\C)[SiH2]CN
  CC[C@H]1C(=O)[C@]1(C)[SiH2]CN   barrier 2.51 ± 0.03 eV
  C/C=C\C(=O)C(C)[SiH2]CN   barrier 2.76 ± 0.03 eV  ([1,3] hydrogen shift)
  C=CC=C=C(C)[SiH2]CN.O   barrier 3.11 ± 0.03 eV  (loss of water)
  CC1=C(O)C[C@H](C)[Si@@H]1CN   barrier 3.15 ± 0.03 eV
  C/C=C\C(=O)C(C)=[SiH2].CN   barrier 3.58 ± 0.03 eV  (loss of methylamine)

Start: BC=C=NP1CS1
  BSC/P=N\C#C   barrier 1.27 ± 0.02 eV
  C=P[S+]1[BH2-]C1C#N   barrier 1.88 ± 0.02 eV
  BC=C=N/P=C/S   barrier 2.72 ± 0.02 eV
  BC=C=N.C1=PS1   barrier 3.20 ± 0.02 eV
  BC#CNP1CS1   barrier 3.61 ± 0.02 eV

Start: CC(C)(ON)C1(C)[BH2-][OH+]1
  CC1[BH-](O)[NH2+]OC1(C)C   barrier 1.08 ± 0.03 eV
  CC(BO)C(C)(C)ON   barrier 1.13 ± 0.03 eV
  BOC(C)C(C)(C)ON   barrier 2.70 ± 0.03 eV

Start: S=C=C=C1OC1=S
  O=C1SC1=C=C=S   barrier 0.20 ± 0.02 eV  ([1,3] shift of a group)
  [O-]C(=C=C=S)C#[S+]   barrier 0.26 ± 0.02 eV  (ring opening)
  O=C1C(=S)C1=C=S   barrier 0.26 ± 0.02 eV  ([1,3] shift of a group)

Start: N/C=C(/O)CNO
  NCC(=O)C[NH2+][O-]   barrier 1.78 ± 0.02 eV
  NCC(=O)CNO   barrier 1.89 ± 0.02 eV
  N=CC1(O)CN1.O   barrier 2.39 ± 0.09 eV  (loss of water)
  N=C/C(O)=C\N.O   barrier 2.64 ± 0.02 eV  (loss of water)

Start: CNC(C)(C)CCCl
  C=CC(C)(C)[NH2+]C.[Cl-]   barrier 2.69 ± 0.02 eV  (loss of chloride)
  CNC(C)(C)C(C)Cl   barrier 3.02 ± 0.03 eV
  C=C(C)CCCl.CN   barrier 3.10 ± 0.02 eV  (loss of methylamine)
  C=CCl.C[NH2+][C-](C)C   barrier 3.73 ± 0.02 eV
  C.C/N=C(/C)CCCl   barrier 4.52 ± 0.09 eV  (loss of methane)

Start: CC1(C)COCC1(C)CBr
  C[C@H]1OC[C@@](C)(CBr)[C@H]1C   barrier 5.46 ± 0.03 eV